Computed activation energies (gas phase, electronic energies; machine-learned potential, ±2 kJ/mol)

product, barrier (kJ/mol)

**COCC(O)N(C)C**
CNC.COCC=O	154  (loss of dimethylamine)
CO/C=C/N(C)C.O	228  (loss of water)
CN(C)CC=O.CO	263  (loss of methanol)
CO[CH-]C(O)[NH+](C)C	288  ([1,3] hydrogen shift)
C=C(O)N(C)C.CO	324  (loss of methanol)
COC(CO)N(C)C	357
CN1CCC1O.CO	407  (loss of methanol)